Calculated reaction path (gas phase, electronic energies; machine-learned potential, ±3 kJ/mol)

N=C(N)OC1(O)OCC1=S → N=C(N)OC(=O)C(=S)CO

Start (Å)
N -2.38 -0.15 -1.62
C -1.35 0.32 -1.05
N -0.21 0.68 -1.72
O -1.30 0.51 0.32
C -0.17 0.16 1.02
O -0.57 0.20 2.33
O 0.99 0.98 0.79
C 1.82 -0.15 0.41
C 0.63 -1.07 0.56
S 0.30 -2.61 0.36
H -3.06 -0.44 -0.93
H -0.35 0.71 -2.71
H 0.26 1.48 -1.33
H 0.21 0.40 2.86
H 2.63 -0.32 1.11
H 2.19 -0.06 -0.61

Saddle point (Å), 133 kJ/mol above the start
N -2.42 -0.33 -1.69
C -1.47 0.20 -1.06
N -0.35 0.74 -1.58
O -1.49 0.33 0.36
C -0.41 0.04 1.03
O -0.39 0.37 2.28
O 1.25 1.12 0.86
C 1.84 -0.13 0.57
C 0.60 -0.98 0.54
S 0.25 -2.50 0.16
H -3.11 -0.72 -1.06
H -0.35 0.86 -2.58
H 0.20 1.37 -1.01
H 0.58 0.88 2.08
H 2.57 -0.46 1.32
H 2.33 -0.15 -0.41

Product (Å), -78 kJ/mol from the start
N -2.42 -0.40 -1.72
C -1.57 0.16 -0.98
N -0.45 0.80 -1.44
O -1.68 0.22 0.41
C -0.62 -0.12 1.18
O -0.59 0.17 2.34
O 1.68 1.23 0.71
C 1.83 -0.17 0.55
C 0.50 -0.90 0.56
S 0.29 -2.43 0.12
H -3.11 -0.89 -1.15
H -0.42 0.92 -2.44
H -0.06 1.54 -0.88
H 1.48 1.41 1.63
H 2.47 -0.59 1.32
H 2.30 -0.34 -0.42

Changing bonds at start, saddle and product (Å; atoms numbered as listed): C5-O7 1.44, 2.00, 2.70; O6-H14 0.96, 1.11, 2.52; O7-H14 2.29, 1.42, 0.96


C#C[BH-]1[NH2+]C1(N)NC(C)C → C#C[BH-]1NC1(N)[NH2+]C(C)C ([1,3] hydrogen shift)

Start (Å)
C 0.26 1.04 -3.25
C -0.24 0.22 -2.52
B -0.91 -0.85 -1.62
C -0.95 -0.76 -0.05
N -1.12 -1.95 0.70
N -2.20 -0.29 -0.81
N -0.45 0.36 0.69
C 0.93 0.21 1.18
C 1.92 0.20 0.03
C 1.21 1.36 2.13
H 0.71 1.77 -3.88
H -1.12 -1.94 -2.08
H -1.30 -2.76 0.13
H -1.80 -1.88 1.45
H -3.03 -0.85 -0.70
H -2.34 0.71 -0.79
H -1.04 0.51 1.50
H 1.03 -0.74 1.73
H 1.82 1.11 -0.56
H 2.94 0.14 0.42
H 1.76 -0.64 -0.64
H 2.21 1.28 2.54
H 1.12 2.31 1.60
H 0.50 1.36 2.96

Saddle point (Å), 154 kJ/mol above the start
C 0.47 0.75 -3.28
C -0.14 0.02 -2.52
B -0.99 -0.92 -1.63
C -0.97 -0.99 -0.04
N -1.16 -2.16 0.73
N -2.08 -0.24 -0.73
N -0.52 0.18 0.75
C 0.90 0.34 1.16
C 1.83 0.39 -0.03
C 1.00 1.59 2.01
H 1.02 1.38 -3.94
H -1.32 -1.97 -2.11
H -1.15 -2.99 0.15
H -2.01 -2.15 1.28
H -3.01 -0.64 -0.68
H -1.35 0.70 -0.04
H -1.07 0.17 1.61
H 1.14 -0.54 1.76
H 1.61 1.25 -0.67
H 2.86 0.48 0.34
H 1.76 -0.50 -0.64
H 2.02 1.71 2.38
H 0.75 2.47 1.42
H 0.33 1.55 2.87

Product (Å), 54 kJ/mol from the start
C -0.10 1.54 -2.76
C -0.60 0.50 -2.36
B -1.22 -0.78 -1.72
C -1.08 -0.90 -0.16
N -0.91 -2.04 0.67
N -2.36 -0.49 -0.68
N -0.51 0.33 0.54
C 0.84 0.21 1.15
C 1.85 -0.17 0.08
C 1.18 1.53 1.82
H 0.31 2.43 -3.16
H -1.25 -1.80 -2.35
H -0.64 -2.85 0.13
H -1.76 -2.27 1.18
H -3.01 -1.26 -0.61
H -0.51 1.05 -0.19
H -1.20 0.63 1.24
H 0.76 -0.58 1.88
H 1.89 0.58 -0.71
H 2.84 -0.23 0.54
H 1.61 -1.12 -0.37
H 2.15 1.46 2.30
H 1.22 2.34 1.09
H 0.44 1.79 2.58

Changing bonds at start, saddle and product (Å; atoms numbered as listed): N6-H16 1.01, 1.38, 2.45; N7-H16 2.42, 1.26, 1.03